Computed reactions and their energies (gas phase, no zero-point energy; reactants and products apart; closed-shell steps only)

**C=NC(=O)C1(C)C=C1CO**

| product | reaction energy (kJ/mol) |
|---|---|
| CC1=CC1(CO)CN=C=O | -55 ± 3 |

**CC(=O)SC#N.CC1CN(C)N1**

| product | reaction energy (kJ/mol) |
|---|---|
| CC(=O)N1C(C)CN1C.N=C=S | -76 ± 4 |

**CO[C@](C)(C(C)=S)[C@@](C)(N)O**

| product | reaction energy (kJ/mol) |
|---|---|
| CC(N)=O.CO/C(C)=C(/C)S | -4 ± 3 |
| CO[C@]1(C)[C@](C)(S)O[C@]1(C)N | 14 ± 3 |
| C/C(S)=C(/C)C(C)(N)O.C=O | 69 ± 3 |
| COC(C)(C(C)=N)C(C)=S.O | 51 ± 3 |
| C=C(N)C(C)(OC)C(C)=S.O | 64 ± 3 |

**C=C(C)B(C)CN**

| product | reaction energy (kJ/mol) |
|---|---|
| C=[NH+][BH-](C)C(=C)C | 24 ± 2 |
| C=BC(=C)C.CN | 196 ± 2 |

**C#COCC=C**

| product | reaction energy (kJ/mol) |
|---|---|
| C=CCC=C=O | -170 ± 1 |
| C=C=C.C=C=O | -34 ± 1 |
| C=C1C=CCO1 | -206 ± 1 |

**C=C(CC)[C@H](CBr)[C@H](C)S**

| product | reaction energy (kJ/mol) |
|---|---|
| CC/C(C)=C\CBr.CC=S | 85 ± 3 |
| Br.C=C(CC)C(=C)C(C)S | 77 ± 3 |
| CC[C@@H]1CS[C@@H](C)[C@H]1CBr | -79 ± 3 |
| C=C(CC)/C(=C\C)CBr.S | 82 ± 3 |
| C=C(CC)CCBr.CC=S | 91 ± 3 |

**C=C1CC(Cl)=C1C#N**

| product | reaction energy (kJ/mol) |
|---|---|
| C=C=C(C#N)C(=C)Cl | 30 ± 2 |
| C=C1[C@H]2[C@H](Cl)[C@@]12C#N | 121 ± 2 |
| CC1=CC(Cl)=C1C#N | 125 ± 2 |
| C#CCC(Cl)=C=C=N | 195 ± 2 |
| C#CC/C(Cl)=C/C#N | 34 ± 2 |

**FC1CC[SiH2]1.O[C@H]1C[C@@H]1O**

| product | reaction energy (kJ/mol) |
|---|---|
| O[SiH2]CC[C@@H](F)[C@H]1C[C@@H]1O | -287 ± 3 |
| O[SiH2][C@H](F)CC[C@H]1C[C@@H]1O | -261 ± 3 |

**C=CC=C=S.N=C1OOC12OS2=O**

| product | reaction energy (kJ/mol) |
|---|---|
| C=C/C=C1/SS(=O)OC12OOC2=N | -215 ± 4 |

**O=CC#CC(=S)NO**

| product | reaction energy (kJ/mol) |
|---|---|
| O=CC#C/C(S)=N\O | 16 ± 2 |
| O=CC=C=C([S-])[NH+]=O | 157 ± 9 |
| O=CC#CC(S)N=O | 96 ± 2 |
| O=CC1=C/C(=N/O)S1 | -53 ± 2 |

**CC(C)N1NN1F**

| product | reaction energy (kJ/mol) |
|---|---|
| CC(C)/N=[NH+]/[N-]F | -41 ± 2 |
| CC(C)N1N=N1.F | -133 ± 2 |

**N[C@H]1C(=C=C=S)[C@H]1S**

| product | reaction energy (kJ/mol) |
|---|---|
| [NH2+]=C/C(C#C[S-])=C/S | -100 ± 2 |
| NC(C#CC=S)C=S | -54 ± 2 |